Calculated reaction energies (electronic energies, gas phase; products apart; closed-shell steps only; machine-learned potential)

From CC(O)PNCN
- C=NPC(C)O.N: energy change 16 ± 1 kcal/mol  (loss of ammonia)
- C/C=P/NCN.O: energy change 6 ± 1 kcal/mol  (loss of water)
- C=N.CC(O)PN: energy change 17 ± 1 kcal/mol
- C=CPNCN.O: energy change 13 ± 1 kcal/mol  (loss of water)


From C=CC(C)(/C=C(/N)N=O)NC
- C/C=C(C)/C=C(/N)N=O.C=N: energy change 7 ± 1 kcal/mol
- CN[C@@]1(C)[C@H](C(=N)N=O)[C@@H]1C: energy change 1 ± 2 kcal/mol
- C=C/C(C)=C/C(=N)N=O.CN: energy change 12 ± 1 kcal/mol  (loss of methylamine)


From C#CCC(=C)C#N
- [C-]#[N+]C(=C)CC#C: energy change 22 ± 1 kcal/mol  ([1,2] shift of a group)
- N#CC1=CC=CC1: energy change -37 ± 1 kcal/mol
- C=C(C#N)C1C=C1: energy change 19 ± 1 kcal/mol


From CC1=C(F)C(=S)CN[Si]1(C)N
- C=C1C(F)=C(S)CN[Si]1(C)N: energy change 3 ± 1 kcal/mol  ([1,5] hydrogen shift)
- C[C@@]12C[Si@]1(N)NCC(S)=C2F: energy change 30 ± 1 kcal/mol
- C=N[Si](C)(N)/C(C)=C(/F)C=S: energy change 25 ± 1 kcal/mol
- C[C@@]12N[Si@]1(C)NCC(=S)[C@H]2F: energy change 38 ± 1 kcal/mol
- C[C@@H]1C(F)=C2CN[Si@@]1(C)NS2: energy change 42 ± 1 kcal/mol


From CCC([SiH2]O)C(=C=N)CS
- C=C(C#N)C(CC)[SiH2]O.S: energy change -6 ± 1 kcal/mol  (loss of hydrogen sulfide)
- CC/C=C(/C=N)CS.O=[SiH2]: energy change 34 ± 1 kcal/mol
- CCC1[SiH2]OC(N)=C1CS: energy change -17 ± 1 kcal/mol
- CC[C@@H]([SiH2]O)[C@@H](C#[NH+])C[S-]: energy change 38 ± 1 kcal/mol  ([1,3] hydrogen shift)
- CC[C@@H]1[SiH2]OC(=N)[C@@H]1CS: energy change -21 ± 1 kcal/mol
- C/C=C/[SiH2]O.NC#CCS: energy change 36 ± 1 kcal/mol


From CCCN(C(C)=C=O)C(C)C
- CC1=[N+](C(C)C)C[C@@H](C)[C@H]1[O-]: energy change 13 ± 1 kcal/mol
- CC(C)N1CCCC1(C)C=O: energy change -20 ± 1 kcal/mol
- C=CC.CCCNC(C)=C=O: energy change 22 ± 1 kcal/mol  (loss of propene)
- C.C=CN(CCC)C(C)=C=O: energy change 17 ± 1 kcal/mol  (loss of methane)


From O=C(C#CF)C1CS1
- C=CSC(F)=C=C=O: energy change -18 ± 1 kcal/mol
- O=C1C2=C(F)SCC12: energy change -1 ± 1 kcal/mol
- O=C(C#CF)CC=S: energy change 4 ± 1 kcal/mol
- O=C(C#CF)/C=C\S: energy change -2 ± 1 kcal/mol
- O=C(F)C#CC1CS1: energy change -28 ± 1 kcal/mol  ([1,3] shift of a group)
- C=C(S)C(=O)C#CF: energy change -1 ± 1 kcal/mol
- O/C(C#CF)=C1\CS1: energy change 18 ± 1 kcal/mol  ([1,3] hydrogen shift)


From [BH3-]OC(/C=C/B(O)O)=[O+]\C
- BO/C(=C\CB(O)O)OC: energy change -22 ± 1 kcal/mol  ([1,5] hydrogen shift)